Lowest calculated barriers found (electronic energies, gas phase; reactants and products apart; closed-shell steps only; machine-learned potential)

reaction, barrier, reaction energy (kJ/mol)
O=C1SC12CC2.OCN(O)S -> O=CC1(SSN(O)CO)CC1 | 122 ± 3 | -164 ± 3
CCN1C(C)=CC1C(F)=C=O -> CC/N=C(C)/C=C/C(F)=C=O | 86 ± 3 | -81 ± 3
CCN1C(C)=CC1C(F)=C=O -> CC/N=C(C)\C=C/C(F)=C=O | 171 ± 3 | -64 ± 3
CCN1C(C)=CC1C(F)=C=O -> C=C.CC1=NC(C(F)=C=O)C1 | 225 ± 3 | 57 ± 3
CCN1C(C)=CC1C(F)=C=O -> CC/N=C(\C)C(F)C=C=C=O | 292 ± 9 | -50 ± 3
CC[C@@]1(C(C)C)N[C@H]1F -> CC/C(=[NH+]\[CH-]F)C(C)C | 190 ± 3 | 123 ± 3
CC[C@@]1(C(C)C)N[C@H]1F -> CCC(F)(C=N)C(C)C | 230 ± 3 | -66 ± 3
CC[C@@]1(C(C)C)N[C@H]1F -> CCC1(C(C)C)C=N1.F | 243 ± 3 | 90 ± 3
CC[C@@]1(C(C)C)N[C@H]1F -> CCC(C(=N)F)C(C)C | 269 ± 9 | -102 ± 3
CC[C@@]1(C(C)C)N[C@H]1F -> CCC.CCC1=NC1F | 413 ± 3 | 104 ± 3
C=C(C)C(=C=C=S)C(C)N -> C=C(C)C#CC=S.CC=N | 228 ± 3 | 99 ± 3
C=C(C)C(=C=C=S)C(C)N -> C=C(C)C#CC=S.C=CN | 263 ± 3 | 112 ± 3
C=C(C)C(=C=C=S)C(C)N -> C=C(C)[C@@H]1C(=C=S)C[C@@H]1N | 305 ± 9 | 4 ± 3
C=C(C)C(=C=C=S)C(C)N -> C=C(C)[C@@H]1C#CSN[C@@H]1C | 380 ± 3 | 170 ± 3
C=C(C)C(=C=C=S)C(C)N -> C=C(C)C1=C(C=S)NC1C | 387 ± 9 | -27 ± 3
C/C=C/C#CC=N -> CCC=C=C=C=N | 305 ± 2 | 60 ± 2
C/C=C/C#CC=N -> CCC=C=C1C=N1 | 313 ± 2 | 157 ± 2
C/C=C/C#CC=N -> C=CC=C=CC=N | 338 ± 2 | -4 ± 2
C/C=C/C#CC=N -> C/C=C/C=C1C=N\1 | 386 ± 2 | 85 ± 2
C/C=C/C#CC=N -> C#C/C=C/C.C#N | 415 ± 2 | 49 ± 2
C=Cc1nosc1=O.NC(O)C#CS -> NC(O)C(=C=S)CCc1nosc1=O | 75 ± 4 | -186 ± 4
C=Cc1nosc1=O.NC(O)C#CS -> C=CC1=NOS[C@@]1(O)C(=C=S)[C@@H](N)O | 76 ± 4 | -75 ± 4
C=Cc1nosc1=O.NC(O)C#CS -> CC(C(S)=C=C(N)O)c1nosc1=O | 103 ± 4 | -138 ± 4
C=Cc1nosc1=O.NC(O)C#CS -> NC(O)=C=C(S)CCc1nosc1=O | 112 ± 4 | -150 ± 4
C=Cc1nosc1=O.NC(O)C#CS -> C[C@@H](N[C@H](O)C#CS)c1nosc1=O | 226 ± 4 | -80 ± 4
CN1CON=C1N -> CN1CONC1=N | 238 ± 2 | 19 ± 2
CN1CON=C1N -> C[NH+]1CON=C1[NH-] | 244 ± 2 | 138 ± 2
CN1CON=C1N -> CN1CC1(N)N=O | 305 ± 9 | 163 ± 2
CN1CON=C1N -> CC/N=C(/N)N=O | 400 ± 2 | 67 ± 9
CCC(Br)OC#COC=N -> C#N.CCC(Br)OC=C=O | 97 ± 3 | -97 ± 3
CCC(Br)OC#COC=N -> Br.C/C=C/OC#COC=N | 198 ± 3 | 94 ± 3
C=C1OC=C1C.N/C(S)=C/CF -> CC1=CO[C@@H]1C[C@@H](CF)C(N)=S | 98 ± 4 | -182 ± 4
C=C1OC=C1C.N/C(S)=C/CF -> CC1=CO[C@@H]1C[C@H](CF)C(N)=S | 103 ± 4 | -174 ± 4
CC(C(=O)F)C1=CCO1 -> C=CC(=O)C(C)C(=O)F | 117 ± 3 | -110 ± 3
CC(C(=O)F)C1=CCO1 -> CC(=C=O)C1=CCO1.F | 254 ± 3 | 112 ± 3
CC(C(=O)F)C1=CCO1 -> CC=C=CCOC(=O)F | 296 ± 3 | -21 ± 3
CC(C(=O)F)C1=CCO1 -> CC(=C=CCO)C(=O)F | 302 ± 3 | -15 ± 3
CC(C(=O)F)C1=CCO1 -> C/C(C1=CCO1)=C(/O)F | 326 ± 3 | 50 ± 3
CC(C(=O)F)C1=CCO1 -> CC(F)C1=CCO1.[C-]#[O+] | 383 ± 3 | 75 ± 3
CC[Si](N)(CC)C(O)Cl -> CC[Si](N)(C=O)CC.Cl | 131 ± 3 | 77 ± 3
CC[Si](N)(CC)C(O)Cl -> CC[C@@H](O)[Si@@](N)(Cl)CC | 218 ± 3 | -127 ± 3
CC[Si](N)(CC)C(O)Cl -> CC[C@@H](Cl)[Si@](N)(O)CC | 275 ± 3 | -162 ± 3
CC[Si](N)(CC)C(O)Cl -> CC.CC[Si](=N)C(O)Cl | 333 ± 3 | 206 ± 3
CC[Si](N)(CC)C(O)Cl -> C/C=[Si](\N)CC.OCCl | 381 ± 3 | 221 ± 3
CPC/N=C/C(C)C -> C=NCC(C)C.C=P | 194 ± 2 | 137 ± 2
CPC/N=C/C(C)C -> CPCNC=C(C)C | 309 ± 2 | 21 ± 2